Calculated relative energies of isomers, kJ/mol (electronic energies, gas phase; best shapes found; ±2 kJ/mol)

isomer,energy
C=C1CN=C(C)O1,0
C=C1N=CC(C)O1,30
C=C(C)OCC#N,56
C=C1CNC(=C)O1,65
C=C=NCC(C)=O,92
C=C=N/C=C(\C)O,117
C=C=NCC(=C)O,133
C#CN1CC1(C)O,239